Computed reactions and their energies (gas phase, electronic energies; products apart; closed-shell steps only; machine-learned potential, ±0.6 kcal/mol)

From C=[N+]([O-])OC(=O)C=S(C)(=O)[O-]
→ C=[N+]([O-])O/C=C(\[O-])S(C)(=O)=O: reaction energy 18.6 kcal/mol

From CC1(O)N=C1C(O)=S
→ CC(=O)C(=N)C(O)=S: reaction energy -31.0 kcal/mol
→ C/C(O)=N\C1=C(O)S1: reaction energy 11.5 kcal/mol
→ CC(O)=[N+]=C=C(O)[S-]: reaction energy 5.2 kcal/mol
→ CC1(O)N=C1C(=O)S: reaction energy -2.2 kcal/mol
→ C=C(O)C(=N)C(O)=S: reaction energy -22.3 kcal/mol

From C/C=C1/CNCO1
→ C=NC/C(O)=C/C: reaction energy 6.6 kcal/mol
→ C=NCC(=O)CC: reaction energy -1.5 kcal/mol
→ C=N.CC1CC1=O: reaction energy 42.7 kcal/mol
→ C/C=C1/CN=CO1.[H][H]: reaction energy 20.8 kcal/mol